Calculated barriers for different R in [R]C=CC1CC1 (gas phase, electronic energies; closed-shell steps only; lowest routes found; machine-learned potential)

R = dimethylamino: CN(C)/C=C/C1CC1 → C=CC/C=C/N(C)C

barrier, kcal/mol
C=C/C=C/C1CC1 → C=C/C=C/CC=C: 63.6 ± 2.0
FC(F)/C=C/C1CC1 → C=CC/C=C/C(F)F: 61.9 ± 2.1
C/C=C/C1CC1 → C=CC/C=C/C: 62.5 ± 2.0
CC(C)/C=C/C1CC1 → C=CC/C=C/C(C)C: 61.8 ± 2.0
CC(=O)C/C=C/C1CC1 → C=CC/C=C/CC(C)=O: 61.7 ± 2.0
CC#C/C=C/C1CC1 → C=CC/C=C/C#CC: 59.5 ± 2.0
C=C(C)/C=C/C1CC1 → C=CC/C=C/C(=C)C: 62.4 ± 2.0
Cc1ccc(/C=C/C2CC2)cc1 → C=CC/C=C/c1ccc(C)cc1: 59.5 ± 2.1
C(=C\C1CO1)/C1CC1 → C=CC/C=C/C1CO1: 61.5 ± 2.0
CN(C)/C=C/C1CC1 → C=CC/C=C/N(C)C: 60.6 ± 2.1
CC(=O)/C=C/C1CC1 → C=CC/C=C/C(C)=O: 59.3 ± 2.0
C#C/C=C/C1CC1 → C#C/C=C/CC=C: 59.4 ± 2.0
C=CC1CC1 → C=CCC=C: 62.5 ± 2.0
OCC/C=C/C1CC1 → C=CC/C=C/CCO: 63.0 ± 2.0
COC/C=C/C1CC1 → C=CC/C=C/COC: 61.7 ± 2.0
Br/C=C/C1CC1 → C=CC/C=C/Br: 62.4 ± 2.1
C[Si](C)(C)/C=C/C1CC1 → C=CC/C=C/[Si](C)(C)C: 60.6 ± 2.1
[SiH3]/C=C/C1CC1 → C=CC/C=C/[SiH3]: 60.5 ± 2.0